[1,3] hydrogen shift: 15 computed examples (gas phase, no zero-point energy; closed-shell steps only; from a machine-learned potential)

reaction energy, barrier in kcal/mol
- CNC(O)(Cl)COCBr → C[NH2+]C([O-])(Cl)COCBr: +11.0 ± 0.6, 36.3 ± 0.6
- O=C1C=C=C(F)CN1 → OC1=NCC(F)=C=C1: +7.0 ± 0.6, 45.5 ± 0.6
- CCC(=O)OC(CC)N=S → CCC(=O)O/C(CC)=N/S: -16.8 ± 2.1, 55.9 ± 2.1
- C[Si@H](Cl)[C@@H](N)C=N → C[SiH](Cl)/C(N)=C\N: -0.7 ± 0.5, 58.8 ± 0.5
- CCC(N)(CN=O)[SiH2]F → CCC(N)(/C=N\O)[SiH2]F: -16.4 ± 0.6, 61.6 ± 0.6
- CC1=NCC=CC1(C)C → C=C1NCC=CC1(C)C: +7.2 ± 0.6, 64.3 ± 0.6
- N=C(CN)CC=O → N/C=C(/N)CC=O: +1.3 ± 0.5, 67.3 ± 0.5
- CC(Cl)C(=O)CCN → C/C(Cl)=C(\O)CCN: +6.3 ± 0.6, 69.1 ± 0.6
- CC(C=N)CC(=O)Br → C/C(=C/N)CC(=O)Br: +1.0 ± 0.6, 71.7 ± 0.6
- C#CC(N)CC(C)=O → C#CC(N)CC(=C)O: +14.5 ± 0.6, 72.0 ± 0.6
- NCSSC(=O)CS → NCSS/C(O)=C/S: +12.0 ± 0.6, 72.4 ± 0.6
- CCC(CN)C(=N)O → CC/C(CN)=C(\N)O: +6.9 ± 0.6, 74.7 ± 0.6
- CCC(CS)C(=O)COC → CC/C(CS)=C(/O)COC: +6.2 ± 0.7, 74.9 ± 0.7
- CN(CF)[C@H](F)[C@H]1CO1 → C[NH+](CF)C(F)[C-]1CO1: +73.5 ± 0.6, 78.4 ± 0.6
- COCCC(=N)COC → CO/C=C(/N)CCOC: +5.0 ± 0.6, 86.5 ± 0.6